Loss of water, calculated reaction energy and barrier (gas phase, no zero-point energy; products apart; closed-shell steps only)

(reaction energy, barrier; kJ/mol)
CN1SC[C@@H]1[C@](N)(O)C=O | CN1SCC1C(=N)C=O.O | 81 ± 3 | 254 ± 3
C[C@@]1(O)O[C@@H]2C[C@@H](F)[C@@H]2S1 | C=C1O[C@@H]2C[C@@H](F)[C@@H]2S1.O | 77 ± 3 | 260 ± 3
C[C@]1(F)ON[C@@](C)(O)C1=S | CC1=NOC(C)(F)C1=S.O | -5 ± 3 | 226 ± 3
CCC(=O)C(N)(O)C=N | CCC(=O)C(=N)C=N.O | 55 ± 3 | 245 ± 3
CPCC(O)(CF)SC | CP/C=C(\CF)SC.O | 66 ± 3 | 292 ± 3
C=C/C=C(\O)[SiH2]C | C=CC=C=[SiH]C.O | 173 ± 2 | 337 ± 2
OC1=[NH+]CC[SiH2][BH2-]1 | BC1=[SiH]CCN1.O | 179 ± 2 | 291 ± 2
CC(CCl)PN(C)O | C=NPC(C)CCl.O | -92 ± 2 | 244 ± 2
B/N=C(\CN)N(C)O | B/N=C(\CN)N=C.O | -70 ± 2 | 297 ± 2
C=C(O)C1COCCN1 | C#CC1COCCN1.O | 141 ± 3 | 373 ± 3
NC(O)(S)N=O | NC(=S)N=O.O | 16 ± 2 | 159 ± 2
O[C@@]1(CBr)CCC[C@@H]1Cl | ClC1CCC=C1CBr.O | 58 ± 3 | 295 ± 3
C=C(C)C(C)C(=S)[SiH2]CCO | C=C[SiH2]C(=S)C(C)C(=C)C.O | 56 ± 3 | 283 ± 3
C=C(BC)C(N)NCO | C=NC(N)C(=C)BC.O | 48 ± 3 | 220 ± 3
CCP[C@@H](C)[C@@H](C)O | C=CC(C)PCC.O | 59 ± 2 | 293 ± 2
C/C=C(/CN)C(O)C1CC1 | C/C=C(\C=C1CC1)CN.O | 95 ± 3 | 345 ± 3
CC[Si@@H](N)[C@](O)(CF)[C@H](N)O | CC[SiH](N)/C(CF)=C(/N)O.O | 21 ± 3 | 328 ± 3
CC(=C=CO)N(C)C | C#CC(=C)N(C)C.O | 60 ± 2 | 258 ± 2
CB1CC(=O)C(C)CN1O | CB1CC(=O)C(C)C=N1.O | -40 ± 3 | 303 ± 3
C=C1O[C@@]1(C)C[C@@H](C)O | C=C1OC1(C)/C=C/C.O | 68 ± 2 | 295 ± 2
CC/C=C\CO | C=C/C=C/C.O | 23 ± 1 | 274 ± 1
CC(CN)C(=O)CNO | CC(CN)C(=O)C=N.O | -102 ± 3 | 238 ± 3
CCC(O)CNO | CC/C=C/NO.O | 61 ± 2 | 306 ± 2
C=C1N[C@@H](O)C(C)(C)[C@@H]1O | C=C1N=CC(C)(C)C1O.O | 57 ± 3 | 251 ± 3
C=CO[C@@H](O)[C@](C)(N)O | C=COC(O)C(C)=N.O | 60 ± 3 | 264 ± 3